Easiest reactions found, calculated (gas phase, electronic energies; reactants and products apart)

reaction, barrier, reaction energy (kJ/mol)
CCCC1(C)C(Cl)=CC=C1Br -> CCCC1(Cl)C=CC(Br)=C1C | 198 ± 3 | 0 ± 3
CCCC1(C)C(Cl)=CC=C1Br -> CCCC1=C(Br)C=CC1(C)Cl | 208 ± 3 | 3 ± 3
CCCC1(C)C(Cl)=CC=C1Br -> CCCC1=C(Cl)C=CC1(C)Br | 221 ± 3 | -4 ± 3
CCCC1(C)C(Cl)=CC=C1Br -> C=CC.CC1=C(Br)CC=C1Cl | 226 ± 3 | 99 ± 3
CCCC1(C)C(Cl)=CC=C1Br -> C[C@]12CCC[C@@]1(Cl)C=C[C@@H]2Br | 246 ± 3 | -59 ± 3
CCCC1(C)C(Cl)=CC=C1Br -> CC[C@H]1[C@]2(C)[C@@H](Br)C=C[C@]12Cl | 310 ± 9 | 39 ± 3
CCCC1(C)C(Cl)=CC=C1Br -> CCC[C@]12C[C@@]1(Br)C=C[C@@H]2Cl | 314 ± 3 | 46 ± 3
CCCC1(C)C(Cl)=CC=C1Br -> CC[C@H]1[C@]2(C)[C@@H](Cl)C=C[C@]12Br | 316 ± 9 | 41 ± 3
NCCS(=O)(=O)Cl.NN -> Cl.NCCS(=O)(=O)NN | 71 ± 3 | -33 ± 3
NCCS(=O)(=O)Cl.NN -> NCCS(=O)(O)(Cl)NN | 185 ± 3 | 145 ± 3
Nc1ccccc1.O=C(O)CCS(=O)(=O)Cl -> Cl.O=C(O)CCS(=O)(=O)Nc1ccccc1 | 124 ± 5 | -20 ± 5
BO.O=C(O)CCS(=O)(=O)Cl -> O=S(=O)(Cl)CCC(O)OBO | 76 ± 3 | -151 ± 3
BO.O=C(O)CCS(=O)(=O)Cl -> O=CCCS(=O)(=O)Cl.OBO | 118 ± 3 | -106 ± 3
BO.O=C(O)CCS(=O)(=O)Cl -> BOC(O)(O)CCS(=O)(=O)Cl | 189 ± 3 | 14 ± 3
BO.O=C(O)CCS(=O)(=O)Cl -> O=S(O)Cl.[OH+]=C1CCO[BH2-]O1 | 272 ± 4 | 65 ± 3
C=C/C=C/OC.O=S(=O)(Cl)CC(F)(F)F -> COC(Cl)/C=C\CS(=O)(=O)CC(F)(F)F | 211 ± 5 | -94 ± 4
C=C/C=C/OC.O=S(=O)(Cl)CC(F)(F)F -> CO/C=C/C1COS1(=O)(Cl)CC(F)(F)F | 234 ± 10 | 99 ± 4
O=C=C1OC=C1F -> O=C=C=C(F)C=O | 112 ± 9 | -150 ± 2
O=C=C1OC=C1F -> O=C1[C]OC=C1F | 157 ± 3 | 43 ± 9